Calculated relative energies of isomers, kcal/mol (electronic energies, gas phase; best shapes found; from a machine-learned potential, ±0.6 kcal/mol)

CC1=CCCCSC1=O  0.0
CC1CCC=CSC1=O  1.5
CC1CC=CCSC1=O  3.9
C[C@@H]1C(=O)SC[C@@H]2C[C@H]21  26.9
C[C@H](C=O)[C@@H]1C[C@H]1C=S  32.2
CC(=C=O)[C@@H]1C[C@H]1CS  36.1
CC1=C(O)SC[C@@H]2C[C@@H]12  47.7

C=C(C)C(C)(OCC)C(=O)Cl  0.0
C=C1CO[C@@H](Cl)[C@]1(C)OCC  8.7
C=C1CO[C@@H](Cl)[C@@]1(C)OCC  8.9

O/C=N/CN=C=S  0.0
N#CSNCC=O  16.8
N#CSN1CC1O  35.7

CC#CCC(=O)OC(=O)CCF  0.0
CC#CCC(=O)O/C(O)=C\CF  17.4
CC1=C=CC(OC(=O)CCF)O1  45.8